Isomers, calculated energies in kJ/mol (electronic energies, gas phase; best shapes found; ±3 kJ/mol)

O=C1C[C@@H](F)CC[C@H]1CO < O=C1[C@@H](CF)CC[C@H]1CO < OCC1CCC(CF)=C1O < O=C=C(CO)CCCCF < O=C=C(CF)CCCCO < O=CC(CO)CC/C=C/F < C=CC(CF)/C(O)=C/CO
0, 25, 64, 129, 133, 139, 151